Calculated barriers (gas phase, electronic energies; machine-learned potential)

From C[C@@]1(Br)P[C@@H]2C[C@@]1(C)O2
  C[C@@]1(O)CC=P[C@@]1(C)Br   Ea = 2.11 ± 0.03 eV
  Br.CC1=P[C@@H]2C[C@@]1(C)O2   Ea = 2.12 ± 0.03 eV  (loss of hydrogen bromide)
  C=CPC(C)(Br)C(C)=O   Ea = 2.30 ± 0.09 eV
  C[C@@]1(O)CC#[PH][C@@]1(C)Br   Ea = 3.34 ± 0.03 eV
  CC1(C)OC=PC1(C)Br   Ea = 3.59 ± 0.03 eV